Loss of ammonia: 12 computed examples (electronic energies, gas phase; products apart; closed-shell steps only; machine-learned potential, ±0.6 kcal/mol)

reaction energy, barrier in kcal/mol
NCNS | C=NS.N | 13 | 54
C=C1[C@H](F)OCC[C@@H]1N | C=C1C=CCOC1F.N | 12 | 69
NC(N)C(=O)S | N.N=CC(=O)S | 15 | 55
CP[C@@H](C)C[C@H](C)N | C=CCC(C)PC.N | 17 | 73
C=C(CS)NC(C)N | C=CNC(=C)CS.N | 17 | 75
CC(C)=CC(C)(N)F | C=C(F)C=C(C)C.N | 22 | 78
C=C[C@@](C)(O)[C@@H](N)O | C=CC(C)(O)C=O.N | 12 | 39
N/N=C/C1=COCC1 | N.N#CC1=COCC1 | -17 | 63
C=C1CC1CSN | C=C1CC1C=S.N | 7 | 58
COC[C@@H](CN)C[C@H](C)N | C=C(COC)CC(C)N.N | 15 | 70
CCN(C(=S)OC)C(C)N | C=CN(CC)C(=S)OC.N | 17 | 75
C=C(C)[C@@H](S)[C@](N)(S)CC | C=C(C)C(S)/C(S)=C/C.N | 14 | 75